Lowest calculated barriers found (gas phase, electronic energies; relative to separate molecules; machine-learned potential, ±4 kJ/mol)

Reactant: C=C(C)ONS.CC1=C(N)C1O
Product: C[C@]12C[C@](C)(ONS)N[C@H]1[C@H]2O
Reaction energy: -218 kJ/mol
Barrier: 148 kJ/mol

Reactant: C=C(C)ONS.CC1=C(N)C1O
Product: CC(C)(ONS)[C@]1(C)C(=N)[C@@H]1O
Reaction energy: -117 kJ/mol
Barrier: 164 kJ/mol

Reactant: C=C(C)ONS.CC1=C(N)C1O
Product: CC1=C(NC[C@H](C)ONS)[C@H]1O
Reaction energy: -69 kJ/mol
Barrier: 278 kJ/mol